Computed reactions, easiest found (electronic energies, gas phase; products apart; from a machine-learned potential)

Reactant: N#CN1[C@H]2CC[C@H]21
Product: N=C=NC1C=CC1
Barrier: 46.4 ± 0.5 kcal/mol
Reaction energy: -4.8 ± 0.5 kcal/mol

Reactant: N#CN1[C@H]2CC[C@H]21
Product: C=CN(C#N)C=C
Barrier: 54.9 ± 2.1 kcal/mol
Reaction energy: -15.8 ± 0.5 kcal/mol

Reactant: CO[C@H]1C=C(C)[C@@]1(C)F
Product: CO/C=C/C(C)=C(/C)F
Barrier: 35.9 ± 0.6 kcal/mol
Reaction energy: -10.3 ± 0.6 kcal/mol

Reactant: CO[C@H]1C=C(C)[C@@]1(C)F
Product: CO/C=C\C(C)=C(/C)F
Barrier: 40.4 ± 0.7 kcal/mol
Reaction energy: -7.0 ± 0.6 kcal/mol

Reactant: CO[C@H]1C=C(C)[C@@]1(C)F
Product: C=C1C(C)=CC1OC.F
Barrier: 59.9 ± 0.6 kcal/mol
Reaction energy: 16.7 ± 0.6 kcal/mol

Reactant: CSC1(S)CO1
Product: CSC(=S)CO
Barrier: 29.1 ± 0.4 kcal/mol
Reaction energy: -25.3 ± 0.4 kcal/mol

Reactant: CSC1(S)CO1
Product: CS.S=C1CO1
Barrier: 39.8 ± 0.4 kcal/mol
Reaction energy: 17.9 ± 0.4 kcal/mol

Reactant: CSC1(S)CO1
Product: COCC(=S)S
Barrier: 62.6 ± 0.5 kcal/mol
Reaction energy: -11.8 ± 0.4 kcal/mol